[R]CC(F)C(C)=O (loss of hydrogen fluoride): calculated barriers against R (electronic energies, gas phase; products apart; closed-shell steps only; lowest routes found; machine-learned potential, ±0.03 eV)

R = propynyl: CC#CCC(F)C(C)=O → CC#C/C=C/C(C)=O.F

barrier, reaction energy (eV)
- trimethylsilyl  2.56  +0.50
- carbamoyl  2.65  +0.52
- propynyl  2.70  +0.36
- H  2.73  +0.59
- trifluoromethoxy  2.96  +0.44